Addition, calculated reaction energy and barrier (electronic energies, gas phase; relative to separate molecules; closed-shell steps only; machine-learned potential, ±0.8 kcal/mol)

reaction energy, barrier in kcal/mol
- CON1CC1=S.O=CC(O)Cl → CON1C[C@@]1(S)O[C@H](Cl)C=O: -15.5, 33.8
- CC(=O)C#CCl.O=NC1CCS1 → CC(O)=C=C(Cl)[C@@H]1C[C@@H](N=O)S1: -25.9, 60.8
- C1=NOCCC1.N#CCCS → N#CCCSN1CCCCO1: -6.7, 77.0
- CN(O)C=O.CSC(N)C=N → CS[C@@H](N)/C=N\[C@H](O)N(C)O: 1.5, 41.0
- CNC=C(C)C.SNCCCl → CNC(C(C)C)N(S)CCCl: -14.8, 39.7
- C#CC(=O)NS.C=C1C[C@@H]2O[C@H]12 → C#CC(=O)NSC[C@H]1C[C@@H]2O[C@H]12: -28.7, 54.8
- C=C1CC=C1O.NC(=O)C1CS1 → C=C1C=C[C@@]1(O)O[C@@H](N)[C@@H]1CS1: 12.4, 57.8
- C=C1CC=C1O.NC(=O)C1CS1 → N=C(OC[C@@H]1CC=C1O)[C@@H]1CS1: -2.6, 47.0
- C/C=C\C(C)F.N#C[C@@H]1S[C@@H]1F → C=C[C@@H](/N=C/[C@@H]1S[C@@H]1F)[C@@H](C)F: -7.7, 45.0
- CPC(C)S.F/C=C/Br → C[C@@H](S)P(C)[C@@H](F)CBr: -29.6, 71.8
- C=C1CSC1.C[SiH2]C(O)O → C[SiH2]C(O)OC1(C)CSC1: -21.4, 49.4
- C=NCC(=C)O.FCCC1=CN1 → C=NCC(=O)CC1(CCF)CN1: -71.5, 12.9
- C#CC(C)Cl.N/N=C\C(N)=O → C[C@@H](Cl)/C=C/[C@@H](N=N)C(N)=O: -33.5, 24.4
- BrC1=CCCO1.C[C@@H]1N[C@]1(O)F → C[C@@H]1N[C@@]1(F)O[C@H]1CCO[C@@H]1Br: -20.7, 56.9
- CO/C=C/[SiH3].O=C1CCNN1 → COC(C[SiH3])OC1=NNCC1: -9.2, 41.8